Easiest reactions found, calculated (electronic energies, gas phase; products apart)

From CC(=S)C(=O)C1=CC1
* C=CC1=C([O-])C(C)=[S+]1, Ea = 29.1 ± 0.6 kcal/mol   energy change 1.7 ± 2.1 kcal/mol
* CC(=S)C(O)=C1C=C1, Ea = 59.9 ± 0.6 kcal/mol   energy change 2.4 ± 0.6 kcal/mol  ([1,5] hydrogen shift)
* C[C@@H]1S[C@H]2C=C2C1=O, Ea = 61.0 ± 0.6 kcal/mol   energy change -5.1 ± 0.6 kcal/mol
* C=C(S)C(=O)C1=CC1, Ea = 61.3 ± 0.6 kcal/mol   energy change 0.4 ± 0.6 kcal/mol  ([1,3] hydrogen shift)
* CC1(S)C(=O)C12C=C2, Ea = 62.2 ± 0.6 kcal/mol   energy change 30.1 ± 0.6 kcal/mol
* CC1SC2(C=C2)C1=O, Ea = 63.8 ± 0.6 kcal/mol   energy change -7.9 ± 0.6 kcal/mol

From N[C@@]1([C@H](O)F)C(=O)[C@@H]1O
* [NH2+]=C(/C([O-])=C/O)C(O)F, Ea = 3.7 ± 0.6 kcal/mol   energy change -22.3 ± 0.7 kcal/mol  (ring opening)
* [NH2+]=C(/C([O-])=C\O)C(O)F, Ea = 8.2 ± 0.6 kcal/mol   energy change -8.3 ± 0.8 kcal/mol  (ring opening)
* F.N[C@@]1(C=O)C(=O)[C@@H]1O, Ea = 43.5 ± 0.6 kcal/mol   energy change 9.8 ± 0.6 kcal/mol  (loss of hydrogen fluoride)